[4+2] cycloaddition, calculated barrier (electronic energies, gas phase; relative to separate molecules; machine-learned potential)

barrier in kcal/mol
- C=NC1=CCN1.CNC#CCF → CNC1=C(CF)C2CNC2=NC1: 22 ± 1
- BC(=O)C(=C)Cl.N=C=CN=O → BC1=C(Cl)CC(N=O)C(=N)O1: 22 ± 1
- C=NC1=CCN1.CNC#CCF → CNC1=C(CF)CN=C2NCC21: 27 ± 2
- CC(=N)C#CBr.CC(O)(Cl)C=O → CC1=C=C(Br)O[C@@H]([C@@](C)(O)Cl)N1: 36 ± 1
- C=C(P)C#CBr.NC(Cl)C(=O)O → N[C@@H](Cl)[C@@]1(O)OCC(P)=C=C1Br: 46 ± 1
- CC(=N)C#CBr.CC(O)(Cl)C=O → CC1=C=C(Br)[C@@H]([C@](C)(O)Cl)ON1: 54 ± 1